Calculated barriers (gas phase, no zero-point energy; closed-shell steps only)

reactant: C/C=C(/Cl)C(C)F
product: C=C/C(Cl)=C\C.F
barrier: 59.2 ± 0.5 kcal/mol

reactant: C/C=C(/Cl)C(C)F
product: C=C/C(Cl)=C/C.F
barrier: 59.6 ± 0.5 kcal/mol

reactant: C/C=C(/Cl)C(C)F
product: CC#CC(C)F.Cl
barrier: 71.3 ± 0.5 kcal/mol

reactant: C/C=C(/Cl)C(C)F
product: CC=C=C(C)F.Cl
barrier: 76.0 ± 0.5 kcal/mol

* * *

reactant: CC[C@]1(C)O[C@@](C)(Br)C1=O
product: Br.C=C1OC(C)(CC)C1=O
barrier: 39.0 ± 0.7 kcal/mol

reactant: CC[C@]1(C)O[C@@](C)(Br)C1=O
product: CC[C@@]1(C)O[C@@]1(Br)C(C)=O
barrier: 40.5 ± 0.7 kcal/mol

reactant: CC[C@]1(C)O[C@@](C)(Br)C1=O
product: CCC(C)(Br)C(=O)C(C)=O
barrier: 46.4 ± 0.7 kcal/mol

reactant: CC[C@]1(C)O[C@@](C)(Br)C1=O
product: C=C(Br)C(=O)C(C)(O)CC
barrier: 69.7 ± 0.7 kcal/mol

* * *

reactant: C[C@@H](CN)[C@H](C)OC#N
product: C=CC(C)CN.N=C=O
barrier: 34.6 ± 0.6 kcal/mol

reactant: C[C@@H](CN)[C@H](C)OC#N
product: C=CC(C)CN.N#CO
barrier: 51.5 ± 0.7 kcal/mol

reactant: C[C@@H](CN)[C@H](C)OC#N
product: C=C(C)C(C)OC#N.N
barrier: 71.1 ± 0.6 kcal/mol

* * *

reactant: S=C1NCC2CC=C12
product: C=CC1=CCNC1=S
barrier: 24.9 ± 0.6 kcal/mol

reactant: S=C1NCC2CC=C12
product: SC1=NCC2CC=C12
barrier: 41.8 ± 0.6 kcal/mol

reactant: S=C1NCC2CC=C12
product: [S-]C1=C2CCC2C=[NH+]1
barrier: 62.8 ± 0.6 kcal/mol

reactant: S=C1NCC2CC=C12
product: [S-]C1=C2C=CC2C[NH2+]1
barrier: 67.0 ± 0.6 kcal/mol

reactant: S=C1NCC2CC=C12
product: SC1=C2C=CC2CN1
barrier: 75.7 ± 0.6 kcal/mol

reactant: S=C1NCC2CC=C12
product: S=C1N2C[C@H]3CC[C@]132
barrier: 96.9 ± 0.6 kcal/mol

reactant: S=C1NCC2CC=C12
product: C1C[C@]23SC2=NC[C@H]13
barrier: 97.2 ± 2.1 kcal/mol